Computed reactions and barriers (gas phase, electronic energies; relative to the pair in contact; products in contact; closed-shell steps only; from a machine-learned potential)

C=Cc1ccc[oH+:1]1.[OH2:2]>>C=Cc1ccc[o:1]1.[OH3+:2]
broken O1-H3; formed O2-H3
activation energy 0.38 ± 0.01 eV, ΔE = +0.25 ± 0.01 eV

O=[N+]([O-])/C=[CH:1]/CCl.[O-]C=[CH2:2]>>O=C[CH2:2][CH:1](C=[N+]([O-])[O-])CCl
formed C1-C2
activation energy 0.03 ± 0.03 eV, ΔE = -1.12 ± 0.03 eV

C=C[O-:2].O=[N+]([O-])/C=[CH:1]/CCl>>C=C[O:2][CH:1](C=[N+]([O-])[O-])CCl
formed C1-O2
activation energy 0.13 ± 0.03 eV, ΔE = -0.47 ± 0.03 eV

C=C[O-:2].O=[N+]([O-])/C=C/[CH2:1]Cl>>C=C[OH:2].[O-][N+]([O-])=C/C=[CH:1]/Cl
broken C1-H3; formed H3-O2
activation energy 0.19 ± 0.03 eV, ΔE = -0.43 ± 0.03 eV

C=C[O-:4].O=[N+]([O-])/[CH:1]=C/[CH2:2][Cl:3]>>C=C[O:4][CH:1](C=[CH2:2])[N+](=O)[O-].[Cl-:3]
broken C2-Cl3; formed C1-O4
activation energy 0.51 ± 0.03 eV, ΔE = -0.83 ± 0.03 eV

C=C[O-:2].O=[N+]([O-])/[CH:1]=C\B(O)O>>C=C[OH:2].[O-][N+]([O-])=[C:1]=CB(O)O
broken C1-H3; formed H3-O2
activation energy 0.52 ± 0.03 eV, ΔE = +0.14 ± 0.03 eV

C=C[O-:2].O=[N+]([O-])/C=[CH:1]/CO>>C=C[O:2][CH:1](C=[N+]([O-])[O-])CO
formed C1-O2
activation energy 0.20 ± 0.03 eV, ΔE = -0.12 ± 0.03 eV

C=C[O-:2].O=[N+]([O-])/C=C/[CH2:1]O>>C=C[OH:2].[O-][N+]([O-])=C/C=[CH:1]/O
broken C1-H3; formed H3-O2
activation energy 0.77 ± 0.03 eV, ΔE = +0.27 ± 0.03 eV

C=C[O-:3].O=[N+:2]([O-])/[CH:1]=C/CO>>C=C[O:3]/[CH:1]=C\CO.O=[N:2][O-]
broken C1-N2; formed C1-O3
activation energy 1.80 ± 0.03 eV, ΔE = -0.10 ± 0.03 eV

C=C[O-:2].O=[N+]([O-])/[CH:1]=C\c1ccco1>>C=C[OH:2].O=[N+]([O-])/[C-:1]=C\c1ccco1
broken C1-H3; formed H3-O2
activation energy 0.17 ± 0.04 eV, ΔE = +0.02 ± 0.04 eV

C=C[O-:4].O=[N+:3]([O-])/[CH:2]=[CH:1]\c1ccco1>>C=C[OH:4].O=[N:3][O-].c1coc([C:1]#[CH:2])c1
broken C1-H5, C2-N3; formed H5-O4
activation energy 0.91 ± 0.04 eV, ΔE = -0.11 ± 0.04 eV

CC(=O)[O-:2].C[C:1]#C/C=C\[N+](=O)[O-]>>CC(=O)[O:2][C:1](C)=C=CC=[N+]([O-])[O-]
formed C1-O2
activation energy 0.42 ± 0.04 eV, ΔE = -0.30 ± 0.04 eV

C[C:5]#[O+].[O-][N+:2](/[CH:1]=C/C[NH2:4])=[O:3]>>C1=[CH:1][NH2+:4]C1.C[C:5](=O)[O:3][N:2]=O
broken C1-N2; formed C1-N4, O3-C5
activation energy 1.73 ± 0.03 eV, ΔE = -0.03 ± 0.03 eV

C[C:6]#[O+].N[CH2:5]/[CH:1]=[CH:2]/[N+:3](=O)[O-:4]>>C[C:6](=O)[O:4][N:3]=O.[CH:1]#[CH:2].[NH2+]=[CH2:5]
broken C1-C5, C2-N3; formed O4-C6
activation energy 2.26 ± 0.03 eV, ΔE = +1.50 ± 0.03 eV

NC/C=C/[N+](=O)[O-:1].[O+]#[C:3][CH3:2]>>NC/C=C/[N+](=O)[O:1][CH3:2].[O+]#[C-:3]
broken C2-C3; formed O1-C2
activation energy 2.91 ± 0.03 eV, ΔE = +0.43 ± 0.03 eV

CS(=O)/C=[CH:1]/[N+](=[O:2])[O-:3].C[C:4]#[O+]>>CS(=O)C=[C:1]=[N+]([O:2][C:4](C)=O)[OH:3]
broken C1-H5; formed O2-C4, O3-H5
activation energy 3.23 ± 0.03 eV, ΔE = +0.63 ± 0.03 eV